Easiest calculated reactions found for O=C(F)CBr, by partner (gas phase, no zero-point energy; relative to separate molecules; machine-learned potential, ±0.6 kcal/mol)

barrier and reaction energy in kcal/mol
hydrogen cyanide → N=CO/C(F)=C/Br   44   17
methyl vinyl ether → COC(F)CC(=O)CBr   29   -19
acetic acid → CC(=O)OC(O)(F)CBr   11   -6
cyclopentadiene → F[C@@]1(CBr)O[C@H]2C=C[C@@H]1C2   24   -4
formaldehyde oxide → FC1(CBr)OCOO1   -7   -49
hydroxyborane → OBOC(F)CBr   18   -47